Isomers, calculated energies in kcal/mol (gas phase, electronic energies; best shapes found; from a machine-learned potential)

C[C@@H]1[C@H]2CO[C@]1(N)[C@H](SN)O2  0.0
C[C@H]1NS[C@@H]2OCCO[C@@]12N  8.1 ± 0.8
C=C[C@]1(N)OCCO[C@H]1SN  17.1 ± 0.8
C/C=C(/N)C(OCC=O)SN  20.6 ± 0.8
C=C/C(N)=C(/OCCO)SN  20.7 ± 0.8
C=CO[C@@H](SN)[C@@](N)(O)C=C  23.1 ± 0.8
C=CC(=N)C(OCCO)SN  24.6 ± 0.8
C[C@H]1N[C@]12OCCO[C@H]2SN  29.6 ± 0.8

CCC(O)(CC)C(C)=O  0.0
C=C(O)C(O)(CC)CC  12.1 ± 0.4
CCC1(CC)OC1(C)O  17.2 ± 0.4

CC#CP(C)C  0.0
CP=C=C(C)C  2.9 ± 0.4
CP(C)C1=CC1  23.5 ± 0.4
C=CC#P(C)C  42.6 ± 0.5
C=P(C)=C=CC  42.7 ± 0.4

C=CN(C=C)C=O  0.0
C=CN1COC1=C  29.5 ± 0.5
C#COC/N=C/C  45.1 ± 0.5

CC1=C[C@@]2(C)S[C@@]12C  0.0
CS[C@]12C[C@H]1C=C2C  13.6 ± 0.6
CSC1=C(C)C=C1C  24.9 ± 0.6
CS[C@]1(C)C2=C[C@]21C  43.3 ± 0.6

C#CCP(C)C  0.0
CCP1(C)=C=C1  38.1 ± 0.4
C[P+]1(C)C=[C-]C1  39.7 ± 0.4

C=CCN(CO)C(=O)OC  0.0
C[C@]12CO[C@H](O1)N(CO)C2  9.3 ± 0.7
C=C(CN(C=O)CO)OC  10.9 ± 0.7
C=C1CN(CO)C(OC)O1  23.7 ± 0.7
CO[C-]1[O+]=C(C)CN1CO  70.6 ± 2.1
COCN1C[C]OC1OC  79.2 ± 0.7

FC(F)(F)C#CCOc1ccccc1  0.0
C=C=C(C1C=CC=CC1=O)C(F)(F)F  2.2 ± 1.0
FC(F)(F)C1=C=CO[C@H]2C=CC=C[C@H]12  34.0 ± 1.0
FC(F)(F)C1=C2COC3=C[C@H]1C=C[C@@H]32  53.9 ± 1.0

CC#CC1=CC(C)(C)C=C1  0.0
C=CC(C)(C)C#CC#CC  31.3 ± 0.4
C=C=C=C=CC(C)(C)C=C  42.4 ± 0.4
C=C1C(=C=C=CC)C1(C)C  53.1 ± 0.4

C=C(CC)C(=O)CNN  0.0
C[C@]12CC[C@@]1(O)CNN2  0.6 ± 0.6
C=C1CCC1(O)CNN  20.1 ± 0.6